Calculated reaction path (gas phase, electronic energies; ±3 kJ/mol)

C=CO[C@H](C)[C@](C)(F)COC → C=CC(C)(F)COC.CC=O (loss of acetaldehyde)

Reactant (Å):
C 2.0 2.3 -2.1
C 2.1 1.3 -1.2
O 1.0 0.9 -0.5
C 1.1 -0.4 0.1
C 1.1 -1.5 -0.9
C 0.1 -0.5 1.2
C 0.0 0.8 2.1
F 0.5 -1.6 2.0
C -1.3 -0.9 0.8
O -1.8 0.1 -0.1
C -3.2 -0.2 -0.5
H 1.1 2.7 -2.4
H 3.0 2.6 -2.6
H 3.0 0.9 -0.8
H 2.1 -0.4 0.7
H 1.9 -1.4 -1.6
H 0.2 -1.4 -1.5
H 1.1 -2.5 -0.4
H -0.6 0.6 3.0
H 1.0 1.0 2.4
H -0.4 1.6 1.5
H -1.9 -1.0 1.7
H -1.3 -1.9 0.3
H -3.2 -1.2 -1.0
H -3.8 -0.3 0.4
H -3.5 0.6 -1.1

Transition state (Å), 202 kJ/mol above it:
C 1.5 1.2 -1.9
C 2.2 1.4 -0.7
O 1.7 1.2 0.4
C 1.2 -0.8 0.6
C 1.2 -1.3 -0.7
C -0.1 -0.6 1.4
C -0.2 0.6 2.3
F -0.1 -1.8 2.2
C -1.4 -0.7 0.6
O -1.4 0.3 -0.4
C -2.7 0.3 -1.1
H 0.4 1.2 -1.9
H 2.0 1.3 -2.9
H 3.3 1.6 -0.8
H 2.0 -0.8 1.2
H 1.4 -0.3 -1.5
H 0.3 -1.7 -1.1
H 2.1 -1.9 -0.9
H -1.0 0.4 3.0
H 0.8 0.7 2.9
H -0.3 1.5 1.7
H -2.2 -0.7 1.2
H -1.4 -1.7 0.1
H -2.8 -0.7 -1.6
H -3.5 0.4 -0.4
H -2.6 1.1 -1.8

Product (Å), at 14 kJ/mol:
C 1.0 2.2 -1.2
C 2.2 2.0 -0.4
O 2.3 2.4 0.8
C 1.2 -1.2 0.8
C 1.5 -1.5 -0.5
C -0.2 -1.0 1.3
C -0.3 0.4 2.0
F -0.3 -2.0 2.3
C -1.3 -1.3 0.4
O -1.3 -0.3 -0.6
C -2.4 -0.4 -1.5
H 0.3 2.9 -0.8
H 1.3 2.6 -2.2
H 3.0 1.4 -0.8
H 2.0 -1.1 1.5
H 0.5 1.3 -1.4
H 0.7 -1.6 -1.2
H 2.5 -1.6 -0.8
H -1.2 0.4 2.5
H 0.5 0.5 2.7
H -0.2 1.1 1.3
H -2.2 -1.3 0.9
H -1.2 -2.3 -0.1
H -2.4 -1.4 -2.0
H -3.4 -0.4 -1.0
H -2.4 0.4 -2.2

Changing bonds at start, saddle and product (Å; atoms numbered as listed): O3–C4 1.42, 2.07, 3.78; C5–H16 1.09, 1.30, 3.09; C1–H16 3.71, 1.49, 1.09